Lowest calculated barriers found (gas phase, electronic energies; machine-learned potential, ±0.6 kcal/mol)

Reactant: O=C1CC2=CCCP12
Product: O[C@@]12C[C@@]13C=CCP23
Barrier: 35.5 kcal/mol
Reaction energy: 19.7 kcal/mol

Reactant: O=C1CC2=CCCP12
Product: O=CCC1=PCC=C1
Barrier: 61.1 kcal/mol
Reaction energy: -16.2 kcal/mol

Reactant: O=C1CC2=CCCP12
Product: O=C=CC1=PCCC1
Barrier: 71.5 kcal/mol
Reaction energy: -14.6 kcal/mol